Computed reactions, easiest found (gas phase, no zero-point energy; from a machine-learned potential, ±0.8 kcal/mol)

**CCC(O)=C=[S+][BH2-]C1NN1C#N**
1. CCC(=[OH+])C1S[BH-]1C1NN1C#N; Ea = 24.5 kcal/mol, energy change -38.6 kcal/mol
2. CCC(=O)/C=[S+]/[BH2-]C1NN1C#N; Ea = 53.0 kcal/mol, energy change -10.4 kcal/mol